[R]C=COC(C=C)OC(F)(F)F ([3,3] sigmatropic shift): computed barriers against R (electronic energies, gas phase; lowest routes found; ±0.8 kcal/mol)

R = amino: C=CC(O/C=C\N)OC(F)(F)F → NC(C=O)C/C=C/OC(F)(F)F

barrier, reaction energy (kcal/mol)
- mercapto  30.3  -13.9
- H  32.1  -15.3
- amino  32.6  -11.2
- cyano  33.0  -10.4
- hydroxy  34.9  -14.8